Calculated reactions, lowest barriers found (gas phase, electronic energies; reactants and products apart; closed-shell steps only)

{"reactant": "CO[C@@H](C)[C@@](N)(CN)OC", "reactions_kcal_mol": [{"product": "CO.COC(C)C(=N)CN", "reaction_energy": 13.6, "barrier": 58.5, "error": 0.7, "type": "loss of methanol"}, {"product": "COC(=N)CN.C[CH-][OH+]C", "reaction_energy": 94.7, "barrier": 83.1, "error": 0.7}, {"product": "C=O.COC(C)[C-]([NH3+])CN", "reaction_energy": 69.0, "barrier": 83.2, "error": 0.7, "type": "loss of formaldehyde"}, {"product": "CO/C(=C\\N)C(C)OC.N", "reaction_energy": 14.7, "barrier": 86.4, "error": 0.7, "type": "loss of ammonia"}, {"product": "CCOC.CO/C(N)=C/N", "reaction_energy": 19.9, "barrier": 97.2, "error": 0.7}]}


{"reactant": "CC(C=N)CS.CCC(=S)CO", "reactions_kcal_mol": [{"product": "CCC(=S)CO[C@@H](N)[C@H](C)CS", "reaction_energy": -13.0, "barrier": 38.8, "error": 0.9, "type": "addition"}, {"product": "CC[C@@H](CO)SSC[C@H](C)C=N", "reaction_energy": -20.1, "barrier": 54.1, "error": 0.9, "type": "addition"}]}


{"reactant": "C/C(=N/S)SC(C)C", "reactions_kcal_mol": [{"product": "CC#[N+][S-].CC(C)S", "reaction_energy": 24.5, "barrier": 33.2, "error": 0.6}, {"product": "C=CC.CC(=S)NS", "reaction_energy": 18.8, "barrier": 52.9, "error": 0.6, "type": "loss of propene"}, {"product": "C=C(NS)SC(C)C", "reaction_energy": 7.9, "barrier": 62.1, "error": 0.6, "type": "[1,3] hydrogen shift"}, {"product": "C/C(S)=N/S.C=CC", "reaction_energy": 22.6, "barrier": 66.8, "error": 0.6, "type": "loss of propene"}]}


{"reactant": "F[C@@H]1O[C@H]2CN=C12", "reactions_kcal_mol": [{"product": "C=NC1=COC1F", "reaction_energy": -30.1, "barrier": 23.6, "error": 0.5, "type": "ring opening"}, {"product": "C=COC(F)C#N", "reaction_energy": -55.0, "barrier": 34.3, "error": 0.5}]}


{"reactant": "C/C(C#CF)=C\\C(O)O", "reactions_kcal_mol": [{"product": "C/C(C#CF)=C\\C=O.O", "reaction_energy": 7.0, "barrier": 46.0, "error": 0.6, "type": "loss of water"}, {"product": "C=C(C#CF)/C=C\\O.O", "reaction_energy": 13.5, "barrier": 65.2, "error": 0.6, "type": "loss of water"}, {"product": "CC(=C=CF)[C@@H]1O[C@@H]1O", "reaction_energy": -0.7, "barrier": 69.5, "error": 0.8}, {"product": "CC(=C=CF)C=C(O)O", "reaction_energy": -24.0, "barrier": 71.5, "error": 0.7, "type": "[1,5] hydrogen shift"}, {"product": "C=C(C)C#CF.O=CO", "reaction_energy": -0.2, "barrier": 75.3, "error": 0.7, "type": "loss of formic acid"}]}


{"reactant": "CC(C)C(C)O.CSSC=N", "reactions_kcal_mol": [{"product": "CSS[C@@H](N)O[C@@H](C)C(C)C", "reaction_energy": -12.7, "barrier": 37.9, "error": 0.8, "type": "addition"}, {"product": "C.CC(O)C(C)(C)SSC=N", "reaction_energy": -4.7, "barrier": 77.8, "error": 2.1}, {"product": "C=N.CSSOC(C)C(C)C", "reaction_energy": 17.8, "barrier": 79.7, "error": 2.1}, {"product": "CSS.C[C@H](CC=N)[C@@H](C)O", "reaction_energy": 5.2, "barrier": 79.8, "error": 0.8}, {"product": "CSS[C@@H](N)C(C)(C)[C@@H](C)O", "reaction_energy": -15.8, "barrier": 89.2, "error": 0.8, "type": "addition"}]}